Calculated reaction energies (electronic energies, gas phase; products apart; closed-shell steps only; ±0.012 eV)

product, reaction energy (eV)

CC(C)OCC=O
C=CO.CC(C)=O	0.24
C[C@H]1C[C@H](O)CO1	-0.40
CC1(C)OCC1O	0.22
CC1CC(=O)CO1.[H][H]	0.51
CCC.O=CC=O	0.47